Computed reactions, easiest found (gas phase, no zero-point energy; products apart; machine-learned potential, ±0.6 kcal/mol)

{"reactant": "C/C(CCN)=C(/N)O", "reactions_kcal_mol": [{"product": "C/C(CCN)=C(/[NH3+])[O-]", "barrier": 36.8, "reaction_energy": 17.2, "type": "[1,3] hydrogen shift"}, {"product": "CC(=C=O)CCN.N", "barrier": 41.0, "reaction_energy": 15.9, "type": "loss of ammonia"}, {"product": "CC(CCN)C(N)=O", "barrier": 49.2, "reaction_energy": -22.3, "type": "[1,3] hydrogen shift"}, {"product": "CC(=C=N)CCN.O", "barrier": 64.8, "reaction_energy": 24.6, "type": "loss of water"}, {"product": "C/C(=C/CN)C(=N)O.[H][H]", "barrier": 65.9, "reaction_energy": 24.8, "type": "loss of hydrogen"}, {"product": "C=C/C(C)=C(\\N)O.N", "barrier": 72.0, "reaction_energy": 10.9, "type": "loss of ammonia"}, {"product": "C=C(C)C(=N)O.CN", "barrier": 73.6, "reaction_energy": 11.4, "type": "loss of methylamine"}]}